Calculated reactions and barriers (gas phase, no zero-point energy; reactants and products apart; closed-shell steps only; from a machine-learned potential)

C#CCC[N:1]=[N+]=[N-:2].CO/C=C/[CH:4]=[CH2:3]>>C#CCC[N:1]1N=[N:2][CH2:3][CH:4]1/C=C/OC
formed N1-C4, N2-C3
ΔE -24.9 ± 0.9 kcal/mol, activation energy 21.7 ± 0.9 kcal/mol

---

C=C/[CH:3]=[CH:4]/OC.Clc1ccc(C[N:1]=[N+]=[N-:2])cc1>>C=C[C@@H:3]1[N:2]=N[N:1](Cc2ccc(Cl)cc2)[C@H:4]1OC
formed N1-C4, N2-C3
ΔE -22.8 ± 1.2 kcal/mol, activation energy 22.6 ± 1.2 kcal/mol

C=[CH:2]/[CH:3]=C/OC.Clc1ccc(CN=[N+]=[N-:1])cc1>>C=[CH:2][N:1](/N=N/Cc1ccc(Cl)cc1)/[CH:3]=C/OC
broken C2-C3; formed N1-C2, N1-C3
ΔE -1.5 ± 1.2 kcal/mol, activation energy 102.2 ± 2.8 kcal/mol

---

C#CCC[N:1]=[N+]=[N-:2].C=C(OC)[CH:3]=[CH2:4]>>C#CCC[N:1]1N=[N:2][CH:3](C(=C)OC)[CH2:4]1
formed N1-C4, N2-C3
ΔE -24.9 ± 0.9 kcal/mol, activation energy 20.5 ± 0.9 kcal/mol

C#CCCN=[N+]=[N-:1].C=C[C:3](OC)=[CH2:2]>>C#CCC/N=N\[N:1]1[CH2:2][C:3]1(C=C)OC
formed N1-C2, N1-C3
ΔE 13.6 ± 0.9 kcal/mol, activation energy 54.5 ± 0.9 kcal/mol

---

C=C(OC)[CH:3]=[CH2:4].Fc1ccc(C[N:1]=[N+]=[N-:2])cc1>>C=C(OC)[CH:3]1[N:1](Cc2ccc(F)cc2)N=[N:2][CH2:4]1
formed N1-C3, N2-C4
ΔE -26.8 ± 1.2 kcal/mol, activation energy 18.8 ± 1.2 kcal/mol

C=C[C:4](OC)=[CH2:3].Fc1ccc(C[N:1]=[N+]=[N-:2])cc1>>C=C[C:4]1(OC)[N:1](Cc2ccc(F)cc2)N=[N:2][CH2:3]1
formed N1-C4, N2-C3
ΔE -25.0 ± 1.2 kcal/mol, activation energy 20.3 ± 1.2 kcal/mol

---

BrC[N:1]=[N+]=[N-:2].CN(C)[CH:4]=[CH2:3]>>CN(C)[CH:4]1[N:1](CBr)N=[N:2][CH2:3]1
formed N1-C4, N2-C3
ΔE -28.2 ± 0.7 kcal/mol, activation energy 12.4 ± 0.7 kcal/mol

BrC[N:1]=[N+]=[N-:2].CN(C)[CH:4]=[CH2:3]>>CN(C)[CH:4]1[N:2]=N[N:1](CBr)[CH2:3]1
formed N1-C3, N2-C4
ΔE -28.8 ± 0.7 kcal/mol, activation energy 18.6 ± 0.8 kcal/mol

CN(C)[CH:6]=[CH2:5].[N-]=[N+:3]=[N:2][CH2:1][Br:4]>>CN(C)[CH:6]([Br:4])[CH3:5].N#[N:3].[CH:1]#[N:2]
broken C1-Br4, C1-H7, N2-N3; formed Br4-C6, H7-C5
ΔE -72.7 ± 0.7 kcal/mol, activation energy 29.6 ± 0.7 kcal/mol

Br[CH2:1][N:2]=[N+]=[N-:3].CN(C)[CH:5]=[CH2:4]>>CN(C)[CH:5]([N:3]=[N+]=[N-:2])[CH2:4][CH2:1]Br
broken C1-N2; formed C1-C4, N3-C5
ΔE -25.9 ± 0.7 kcal/mol, activation energy 67.2 ± 0.7 kcal/mol

---

CN(C)[CH:4]=[CH2:3].OC[N:1]=[N+]=[N-:2]>>CN(C)[CH:4]1[N:2]=N[N:1](CO)[CH2:3]1
formed N1-C3, N2-C4
ΔE -26.3 ± 0.7 kcal/mol, activation energy 22.2 ± 0.7 kcal/mol

C=C[N:3](C)C.[N-]=[N+:2]=[N:1]CO>>C=C[N+:3](C)(C)[N-:1]CO.N#[N:2]
broken N1-N2; formed N1-N3
ΔE -8.4 ± 0.7 kcal/mol, activation energy 31.1 ± 0.7 kcal/mol

---

CC[N:1]=[N+]=[N-:2].C[C:3](O)=[O:4]>>CC[N:1]1N=[N:2][O:4][C:3]1(C)O
formed N1-C3, N2-O4
ΔE 15.1 ± 0.7 kcal/mol, activation energy 30.6 ± 0.6 kcal/mol

---

COCC[N:1]=[N+:2]=[N-].[NH3:3]>>COCC[N-:1][NH3+:3].N#[N:2]
broken N1-N2; formed N1-N3
ΔE 5.0 ± 0.6 kcal/mol, activation energy 44.0 ± 2.1 kcal/mol

COCC[N:1]=[N+:2]=[N-].[NH3:3]>>COCC[NH:1][N+:2](=[N-])[NH2:3]
broken N3-H4; formed N1-H4, N2-N3
ΔE 32.2 ± 0.6 kcal/mol, activation energy 58.3 ± 0.6 kcal/mol

---

[N-]=[N+]=NCC[C:1](O)=[O:2].[NH3:3]>>[N-]=[N+]=NCC[C:1](O)([OH:2])[NH2:3]
broken N3-H4; formed C1-N3, O2-H4
ΔE 2.6 ± 0.6 kcal/mol, activation energy 37.3 ± 0.6 kcal/mol

---

Nc1cc[cH:4][cH:3]c1.O=C(O)CC[N:1]=[N+]=[N-:2]>>NC1=C[C@H:3]2[N:2]=N[N:1](CCC(=O)O)[C@H:4]2C=C1
formed N1-C4, N2-C3
ΔE 5.8 ± 1.1 kcal/mol, activation energy 36.6 ± 1.1 kcal/mol

---

C=CC[N:1]=[N+]=[N-:2].Nc1ccc[cH:3][cH:4]1>>C=CC[N:1]1N=[N:2][C@H:4]2C(N)=CC=C[C@@H:3]12
formed N1-C3, N2-C4
ΔE 2.9 ± 0.9 kcal/mol, activation energy 33.1 ± 0.9 kcal/mol

C=CC[N:1]=[N+]=[N-:2].Nc1ccc[cH:3][cH:4]1>>C=CC[N:1]1N=[N:2][C@H:3]2C=CC=C(N)[C@@H:4]12
formed N1-C4, N2-C3
ΔE 4.4 ± 0.9 kcal/mol, activation energy 34.1 ± 0.9 kcal/mol

C=CC[N:1]=[N+]=[N-:2].N[c:3]1cccc[cH:4]1>>C=CC[N:1]1N=[N:2][C@@H:4]2C=CC=C[C@:3]12N
formed N1-C3, N2-C4
ΔE 8.4 ± 0.9 kcal/mol, activation energy 36.5 ± 0.9 kcal/mol

---

F[B:3](F)F.N(=[N+]=[N-:2])[CH3:1]>>F[B-:3](F)(F)[NH:2]N=[N+]=[CH2:1]
broken C1-H4; formed N2-H4, N2-B3
ΔE 0.7 ± 0.6 kcal/mol, activation energy 56.8 ± 0.6 kcal/mol

CN=[N+]=[N-:1].F[B:2](F)[F:3]>>C/N=N/[N:1]([B:2](F)F)[F:3]
broken B2-F3; formed N1-B2, N1-F3
ΔE 60.4 ± 0.6 kcal/mol, activation energy 72.3 ± 0.6 kcal/mol

CN=[N+]=[N-:1].F[B:2](F)[F:3]>>C/N=N\[N:1]([B:2](F)F)[F:3]
broken B2-F3; formed N1-B2, N1-F3
ΔE 69.3 ± 0.6 kcal/mol, activation energy 79.1 ± 0.6 kcal/mol